Calculated reactions (gas phase, no zero-point energy; closed-shell steps only)

Reactions of C=COC#CC(C)C
- C#C.CC(C)C=C=O: Ea = 46.6 ± 0.3 kcal/mol
- CC(C)=C=C1OC1C: Ea = 65.7 ± 0.3 kcal/mol
- C=CO[C]C=C(C)C: Ea = 68.0 ± 0.4 kcal/mol
- C=CO/C=C1/CC1C: Ea = 81.9 ± 2.0 kcal/mol
- C=C.CC(C)=C=C=O: Ea = 87.6 ± 0.4 kcal/mol

Reactions of C=C(CC)C(C)(C)CS
- C=S.CCC(C)=C(C)C: Ea = 37.4 ± 0.6 kcal/mol
- CCC1(C)SCC1(C)C: Ea = 48.7 ± 2.1 kcal/mol
- C=C(CC)C(C)C.C=S: Ea = 78.1 ± 0.6 kcal/mol

Reactions of C=C[C@H](C)[C@@H](F)C(C)C
- C[C@H]1[C@@H](C)C(C)(C)[C@@H]1F: Ea = 67.8 ± 2.1 kcal/mol
- C[C@H]1CCC[C@H](C)C1F: Ea = 106.8 ± 0.7 kcal/mol